Calculated barriers (electronic energies, gas phase; from a machine-learned potential)

C=C[C@@H:2]1N[C@H:1]1CCl → C=C[CH-:2]/[NH+]=[CH:1]/CCl (ring opening): broken C1-C2; Ea = 36 ± 1 kcal/mol

ClC[C@@H:1]1[NH:2][C@H:3]1C=[CH2:4] → ClC[C:1](=[NH:2])/[CH:3]=C\[CH3:4] (rearrangement): broken C1-H5, N2-C3; formed C4-H5; Ea = 58 ± 2 kcal/mol

C=C[C@H:3]1[C@H:1](CCl)[NH:2]1 → C=C[CH2:3]/[N:2]=[CH:1]/CCl (rearrangement): broken C1-C3, N2-H4; formed C3-H4; Ea = 71 ± 1 kcal/mol

FC[C@@H:2]1N[C@@H:1]1c1ccccc1 → FC/[CH:2]=[NH+]\[CH-:1]c1ccccc1 (ring opening): broken C1-C2; Ea = 40 ± 1 kcal/mol

F[CH2:3][C@H:2]1[C@@H](c2ccccc2)[NH:1]1 → F/[CH:3]=[CH:2]/C(c1ccccc1)[NH2:1] (rearrangement): broken N1-C2, C3-H4; formed N1-H4; Ea = 82 ± 2 kcal/mol

F[CH2:3][C@@H]1N[C@@H]1c1c[cH:2]cc[cH:1]1 → F[C@H:3]1[C@@H]2N[C@@H]2C2=C[CH2:2]C=C[C@@H:1]21 (rearrangement): broken C3-H4; formed C1-C3, C2-H4; Ea = 104 ± 2 kcal/mol